Isomers, calculated energies in eV (gas phase, electronic energies; best shapes found; ±0.016 eV)

C=CC1=C(C)OC=CC1  0.00
C=CC1=CC=CC1(C)O  0.01
C=CC1=C(C)C(O)C=C1  0.06
C=CC1=CCC(O)C1=C  0.09
C=CC1=C(C)OCC=C1  0.13
C=CC(C=C)=C(C)C=O  0.38
C=CC1=CC[C@H]2O[C@@]12C  0.56